Loss of ammonia: 6 computed examples (electronic energies, gas phase; products apart; closed-shell steps only)

(barrier, reaction energy; eV)
- NC/C(CO)=C(/N)CCF → C=C(CO)C(=N)CCF.N: 3.14 ± 0.03, 0.45 ± 0.03
- C[C@H]1CS[C@@](N)(C(N)N)O1 → C/C=C\SC(=O)C(N)N.N: 2.93 ± 0.03, 0.73 ± 0.03
- CC/C(C)=C(\OC)N(C)N → C=N/C(OC)=C(\C)CC.N: 2.13 ± 0.09, -0.57 ± 0.03
- CCC(COCO)SN → CCC(=S)COCO.N: 2.68 ± 0.03, 0.38 ± 0.03
- CNC(C#N)C(N)(O)O → CNC(C#N)C(=O)O.N: 1.71 ± 0.03, 0.22 ± 0.03
- CN/C(N)=C(\SC)SN → CNC(=N)C(=S)SC.N: 0.99 ± 0.03, -0.14 ± 0.03